Loss of methanethiol: 10 computed examples (gas phase, electronic energies; products apart, ions in contact; closed-shell steps only; machine-learned potential)

reaction energy, barrier in kJ/mol
C/N=C\C(O)(Cl)SC>>C=N/C=C(\O)Cl.CS  52 ± 2  213 ± 2
CCC(O)(Br)SC>>C/C=C(/O)Br.CS  107 ± 2  300 ± 9
C=C(CO)C(N)SC>>C=C(C=N)CO.CS  58 ± 2  199 ± 2
OC1(CS)C=CNO1>>CS.Oc1ccno1  -19 ± 2  251 ± 3
CCC(SC)/C(C)=C(/C)O>>CC/C=C(\C)C(C)=O.CS  41 ± 3  131 ± 3
CC[C@H]1CN[C@@H]1SC>>CCC1C=NC1.CS  94 ± 2  226 ± 2
CCO[C@](N)(SC)[C@H](C)[SiH3]>>CCOC(=N)C(C)[SiH3].CS  27 ± 3  155 ± 3
CCC(O)(Br)SC>>CCC(=O)Br.CS  23 ± 2  185 ± 2
CSC(=C=C(C)C)CBr>>C=C(C)C#CCBr.CS  110 ± 3  266 ± 9
CC[N+](C)(C)CS>>C=[N+](C)CC.CS  46 ± 2  280 ± 2